[1,5] hydrogen shift, calculated barrier and reaction energy (gas phase, electronic energies; closed-shell steps only)

(barrier, reaction energy; eV)
- C/C=C/N=C/C=C\O → C/C=C/N/C=C\C=O: 0.17 ± 0.02, -0.17 ± 0.02
- CCC(/C=C\Cl)=C/C=O → CCC(=C=CCl)/C=C\O: 1.48 ± 0.03, 0.77 ± 0.03
- C/C=C1/CC2CC=C1OC2 → C=CC1=C2CCC(CO2)C1: 1.83 ± 0.09, -0.70 ± 0.02
- SC1CC=CC=N1 → SC1=NC=CCC1: 1.85 ± 0.02, -0.28 ± 0.02
- C/C=C(/C#N)CN → C=C[C-](C#N)C[NH3+]: 1.89 ± 0.02, 1.78 ± 0.02
- C/N=C1\C=C(Cl)CC1(N)Br → CNC1=CC(Cl)=CC1(N)Br: 3.98 ± 0.03, 0.21 ± 0.03